Calculated reaction path (gas phase, electronic energies; ±2 kJ/mol)

CC1(P)OCC2=C1S2 → CC1=C(P)C(=S)CO1

15
reactant, positions in Å
C -0.120 1.362 0.505
C 0.313 -0.085 0.344
P 1.394 -0.766 1.706
O -0.839 -0.968 0.303
C -1.230 -1.149 -1.068
C 0.050 -0.924 -1.804
C 0.922 -0.323 -1.016
S 0.834 0.458 -2.643
H -0.732 1.677 -0.342
H -0.702 1.457 1.420
H 0.746 2.019 0.563
H 0.639 -0.222 2.770
H 2.306 0.314 1.695
H -1.963 -0.401 -1.389
H -1.656 -2.143 -1.166

15
transition state, 40 kJ/mol above the reactant
C 0.087 1.618 0.759
C 0.182 0.212 0.232
P 1.090 -1.042 1.354
O -1.156 -0.334 0.074
C -1.112 -1.225 -1.043
C 0.051 -0.659 -1.804
C 1.004 -0.062 -0.975
S 0.117 0.204 -3.201
H -0.400 2.247 0.014
H -0.509 1.628 1.670
H 1.078 2.013 0.965
H 0.324 -0.676 2.485
H 2.182 -0.208 1.668
H -2.045 -1.155 -1.594
H -0.931 -2.256 -0.725

15
product, -320 kJ/mol relative to the reactant
C 0.052 1.682 1.241
C -0.258 0.598 0.283
P 2.323 -0.640 -0.164
O -1.546 0.559 -0.115
C -1.667 -0.526 -1.053
C -0.294 -1.131 -1.157
C 0.535 -0.359 -0.277
S 0.127 -2.404 -2.089
H -0.059 2.649 0.750
H -0.651 1.650 2.072
H 1.066 1.590 1.618
H 2.244 -1.958 0.340
H 2.499 -0.052 1.111
H -2.005 -0.120 -2.005
H -2.402 -1.233 -0.675

Changing bonds at start, saddle and product (Å; atoms numbered as listed): C2–P3 1.87, 1.91, 2.90; C7–S8 1.81, 2.41, 2.76; P3–C7 2.80, 2.53, 1.81